Calculated relative energies of isomers, kJ/mol (gas phase, electronic energies; best shapes found; machine-learned potential, ±3 kJ/mol)

C[C@@]1(F)ONC(=O)[C@]1(C)O < COC(=N)[C@]1(O)O[C@]1(C)F < COC1=C(O)C(C)(F)ON1
0, 9, 152